Calculated reactions, lowest barriers found (electronic energies, gas phase; products apart; machine-learned potential)

{"reactant": "C1=C(C2CCC2)CC1", "reactions_ev": [{"product": "C=CC(=C)C1CCC1", "barrier": 1.59, "reaction_energy": -0.41, "error": 0.02, "type": "ring opening"}]}

* * *

{"reactant": "C=CCC1C=C(CC(=O)O)C1", "reactions_ev": [{"product": "C=CC/C=C/C(=C)CC(=O)O", "barrier": 1.59, "reaction_energy": -0.4, "error": 0.02, "type": "ring opening"}, {"product": "C=CCC1CC(=C)C1.O=C=O", "barrier": 1.79, "reaction_energy": -0.24, "error": 0.02, "type": "loss of carbon dioxide"}, {"product": "C=CCC1C=C(C=C(O)O)C1", "barrier": 3.2, "reaction_energy": 0.83, "error": 0.02, "type": "[1,3] hydrogen shift"}, {"product": "C=CC[C@H]1CC2=C[C@@H](O)O[C@H]21", "barrier": 3.54, "reaction_energy": 1.19, "error": 0.02}]}

* * *

{"reactant": "FC(F)(F)C1=CC(c2cccs2)C1", "reactions_ev": [{"product": "C=C(/C=C\\c1cccs1)C(F)(F)F", "barrier": 1.67, "reaction_energy": -0.34, "error": 0.04, "type": "ring opening"}, {"product": "FC(F)(F)C1=CC2C=CC(=CC1)S2", "barrier": 3.56, "reaction_energy": 1.05, "error": 0.1, "type": "[1,5] shift of a group"}]}

* * *

{"reactant": "C1=CCC1", "reactions_ev": [{"product": "C=CC=C", "barrier": 1.53, "reaction_energy": -0.5, "error": 0.03, "type": "ring opening"}, {"product": "C1=CC=C1.[H][H]", "barrier": 4.19, "reaction_energy": 3.09, "error": 0.01, "type": "loss of hydrogen"}]}

* * *

{"reactant": "CC(=O)NC1=CCC1", "reactions_ev": [{"product": "C=CC(=C)NC(C)=O", "barrier": 1.59, "reaction_energy": -0.31, "error": 0.03, "type": "ring opening"}, {"product": "C/C(O)=N\\C1=CCC1", "barrier": 1.9, "reaction_energy": 0.51, "error": 0.02, "type": "[1,3] hydrogen shift"}, {"product": "C=C=O.N=C1CCC1", "barrier": 3.47, "reaction_energy": 1.51, "error": 0.02, "type": "loss of ketene"}, {"product": "C.O=C=NC1=CCC1", "barrier": 3.72, "reaction_energy": 0.67, "error": 0.02, "type": "loss of methane"}, {"product": "CCC=C=NC(C)=O", "barrier": 3.93, "reaction_energy": 0.37, "error": 0.02}]}

* * *

{"reactant": "O=[N+]([O-])C1=C[C@H]([C@H]2CO2)C1", "reactions_ev": [{"product": "C=C(/C=C/C1CO1)[N+](=O)[O-]", "barrier": 1.39, "reaction_energy": -0.37, "error": 0.03, "type": "ring opening"}, {"product": "C=C(/C=C\\C1CO1)[N+](=O)[O-]", "barrier": 1.55, "reaction_energy": -0.33, "error": 0.03, "type": "ring opening"}, {"product": "O=NOC1=C[C@H]([C@H]2CO2)C1", "barrier": 2.54, "reaction_energy": -0.08, "error": 0.03, "type": "[1,2] shift of a group"}, {"product": "O=CCO/[N+]([O-])=C1/C=CC1", "barrier": 3.54, "reaction_energy": 0.06, "error": 0.03}]}

* * *

{"reactant": "SC1C=C(c2ccco2)C1", "reactions_ev": [{"product": "C=C(/C=C/S)c1ccco1", "barrier": 1.27, "reaction_energy": -0.31, "error": 0.03, "type": "ring opening"}, {"product": "[S-]C1CC(=C2C=CC=[O+]2)C1", "barrier": 2.09, "reaction_energy": 1.74, "error": 0.09, "type": "[1,3] hydrogen shift"}, {"product": "C/C(=C\\C=S)c1ccco1", "barrier": 2.89, "reaction_energy": -0.64, "error": 0.03}, {"product": "C1=CC(c2ccco2)=C1.S", "barrier": 2.96, "reaction_energy": 2.38, "error": 0.09, "type": "loss of hydrogen sulfide"}, {"product": "C=C(CC=S)c1ccco1", "barrier": 3.14, "reaction_energy": -0.27, "error": 0.09}, {"product": "SC1=C/C(=C2\\CC=CO2)C1", "barrier": 3.68, "reaction_energy": 0.76, "error": 0.03, "type": "[1,5] hydrogen shift"}]}

* * *

{"reactant": "C=CCC1C=CC1", "reactions_ev": [{"product": "C=C/C=C/CC=C", "barrier": 1.47, "reaction_energy": -0.52, "error": 0.01, "type": "ring opening"}, {"product": "C[C@H]1C[C@@]12C=CC2", "barrier": 3.26, "reaction_energy": 0.24, "error": 0.09}, {"product": "C=C1C[C@@H]2C[C@H]1C2", "barrier": 4.65, "reaction_energy": -0.68, "error": 0.01}]}